Easiest reactions found, calculated (electronic energies, gas phase; products apart; closed-shell steps only; from a machine-learned potential)

# O=C=C1CSN1

| product | reaction energy (kcal/mol) | barrier (kcal/mol) |
|---|---|---|
| N=C(C#[O+])C[S-] | 12 ± 2 | 24 ± 2 |
| C=C1NSC1=O | -28 ± 1 | 30 ± 2 |

# C=C(F)C1(CO)CN=C(C)C1

| product | reaction energy (kcal/mol) | barrier (kcal/mol) |
|---|---|---|
| C=NC1(C)CC(F)=C(CO)C1 | 10 ± 1 | 62 ± 1 |
| C=C1C[C@@]2(CO)CN1[C@]2(C)F | 26 ± 1 | 68 ± 1 |
| C=C1CC(CO)(C(=C)F)CN1 | 8 ± 1 | 72 ± 1 |
| C[C@@]12C[C@H](F)[C@@](CO)(C=N1)C2 | -8 ± 1 | 77 ± 1 |
| CC1=NC[C@@]2(COC[C@H]2F)C1 | -8 ± 1 | 88 ± 1 |
| C=C(F)C1CN=C(C)C1.C=O | 19 ± 1 | 92 ± 1 |
| C=C=NCC(C)(CO)C(=C)F | 30 ± 1 | 105 ± 1 |

# C/N=C1\CCC(F)=C1C

| product | reaction energy (kcal/mol) | barrier (kcal/mol) |
|---|---|---|
| C/N=C1\C[C@@H]2[C@H](F)[C@]12C | 36 ± 1 | 81 ± 2 |
| CNC1=C(C)C(F)=CC1 | 8 ± 1 | 93 ± 1 |
| C/C=C(/F)C(C)=C=NC | 31 ± 1 | 104 ± 1 |